Substituent effects on [R]C=CC=C with hydroxide (hydrogen transfer between molecules), computed (gas phase, electronic energies; relative to the pair in contact; products in contact; lowest routes found; from a machine-learned potential)

R = trifluoromethyl: C=C/C=C/C(F)(F)F.[OH-] → C=C/C=[C-]/C(F)(F)F.O

| R | barrier (kJ/mol) | reaction energy (kJ/mol) |
|---|---|---|
| ethynyl | 10 ± 1 | -11 ± 1 |
| propargyl | 24 ± 1 | 16 ± 1 |
| 2-furyl | 17 ± 2 | -2 ± 2 |
| trifluoromethyl | 10 ± 3 | -13 ± 3 |
| bromo | 3 ± 2 | -32 ± 2 |